[1,2] shift of a group: 6 computed examples (electronic energies, gas phase; closed-shell steps only; machine-learned potential, ±0.02 eV)

(barrier, reaction energy; eV)
- CN1CBC(=O)C1=O → CN1C[BH-](C#[O+])C1=O: 0.52, -0.32
- B[C@]1(C)NS[C@H]1Br → C[BH2-]C1=[NH+]SC1Br: 0.92, 0.32
- CB/C(CC)=N\C → CC[BH-](C)C#[N+]C: 0.94, -0.10
- CC[C@]1(N)CS[C@@]1(C)Br → CCC1(N)C[S+](Br)[C-]1C: 1.25, 0.98
- CCCCCCC(=O)SN → CCCCCCC(=O)[NH2+][S-]: 1.60, 1.00
- CSC1CCCO1 → C[S+]1[CH-]CCCO1: 3.24, 2.15